Lowest calculated barriers found (gas phase, electronic energies; products apart; closed-shell steps only; from a machine-learned potential)

reactant: C=C(C)C(SC)C(=C)CC
product: C=C(C=C(C)C)CC.C=S
barrier: 41.7 ± 0.7 kcal/mol
reaction energy: +25.0 ± 0.7 kcal/mol

reactant: C=C(C)C(SC)C(=C)CC
product: C=C1C[C@@](C)(CC)[C@@H]1SC
barrier: 60.4 ± 2.1 kcal/mol
reaction energy: +3.9 ± 0.7 kcal/mol

reactant: C=C(C)C(SC)C(=C)CC
product: C/C=C1/CC[C@@H](C)[C@H]1SC
barrier: 69.4 ± 2.1 kcal/mol
reaction energy: -16.4 ± 0.7 kcal/mol

reactant: C=C(C)C(SC)C(=C)CC
product: C=C1CC[C@@H](CC)[C@H]1SC
barrier: 69.4 ± 2.1 kcal/mol
reaction energy: -14.8 ± 0.7 kcal/mol


reactant: ClC1(Br)C=NC1
product: C=N/C=C(/Cl)Br
barrier: 38.6 ± 0.4 kcal/mol
reaction energy: -3.6 ± 0.4 kcal/mol

reactant: ClC1(Br)C=NC1
product: Cl[C@@]12CN1[C@@H]2Br
barrier: 46.6 ± 0.4 kcal/mol
reaction energy: +18.4 ± 0.4 kcal/mol

reactant: ClC1(Br)C=NC1
product: Cl[C@@H]1N2C[C@]12Br
barrier: 52.7 ± 0.4 kcal/mol
reaction energy: +18.5 ± 0.4 kcal/mol

reactant: ClC1(Br)C=NC1
product: ClC1=CN(Br)C1
barrier: 55.1 ± 2.1 kcal/mol
reaction energy: +22.4 ± 0.4 kcal/mol

reactant: ClC1(Br)C=NC1
product: ClN1C=C(Br)C1
barrier: 66.0 ± 2.1 kcal/mol
reaction energy: +27.7 ± 0.4 kcal/mol

reactant: ClC1(Br)C=NC1
product: [C-]#[N+]CC(Cl)Br
barrier: 70.0 ± 0.5 kcal/mol
reaction energy: -6.8 ± 0.4 kcal/mol

reactant: ClC1(Br)C=NC1
product: C#N.C=C(Cl)Br
barrier: 72.3 ± 2.0 kcal/mol
reaction energy: +0.1 ± 0.4 kcal/mol


reactant: CC(C)C#CC(C)CCN
product: CC(C)/C=C1\NCCC1C
barrier: 79.7 ± 2.1 kcal/mol
reaction energy: -28.0 ± 0.7 kcal/mol

reactant: CC(C)C#CC(C)CCN
product: CC(C)/C=C1\[C@@H](C)[C@@H]1CN
barrier: 102.9 ± 0.7 kcal/mol
reaction energy: +4.8 ± 0.7 kcal/mol


reactant: CC(F)P(Cl)C#N
product: CC(Cl)P(F)C#N
barrier: 43.6 ± 0.5 kcal/mol
reaction energy: -8.6 ± 0.5 kcal/mol

reactant: CC(F)P(Cl)C#N
product: CC(C#N)P(F)Cl
barrier: 54.1 ± 0.5 kcal/mol
reaction energy: -28.9 ± 0.5 kcal/mol

reactant: CC(F)P(Cl)C#N
product: C=CF.N=C=PCl
barrier: 61.0 ± 0.5 kcal/mol
reaction energy: +45.8 ± 0.5 kcal/mol

reactant: CC(F)P(Cl)C#N
product: C=CP(Cl)C#N.F
barrier: 63.1 ± 0.5 kcal/mol
reaction energy: +11.6 ± 0.5 kcal/mol

reactant: CC(F)P(Cl)C#N
product: C/C(F)=P\C#N.Cl
barrier: 69.0 ± 0.6 kcal/mol
reaction energy: +29.0 ± 0.5 kcal/mol

reactant: CC(F)P(Cl)C#N
product: CC(F)P1=NC=1Cl
barrier: 81.2 ± 2.1 kcal/mol
reaction energy: +39.3 ± 0.5 kcal/mol


reactant: CCCCSC(F)CC
product: C/C=C/SCCCC.F
barrier: 55.5 ± 0.6 kcal/mol
reaction energy: +13.3 ± 0.6 kcal/mol

reactant: CCCCSC(F)CC
product: C=CCC.CCC(F)S
barrier: 76.2 ± 0.6 kcal/mol
reaction energy: +23.4 ± 0.6 kcal/mol


reactant: OC[C@@]12CO[C@@H](NO1)SS2
product: OCC1(SS)COC=NO1
barrier: 27.3 ± 0.7 kcal/mol
reaction energy: -9.8 ± 0.7 kcal/mol

reactant: OC[C@@]12CO[C@@H](NO1)SS2
product: O[C@H]1SS[C@@H]2NO[C@H]1CO2
barrier: 82.4 ± 0.7 kcal/mol
reaction energy: -2.8 ± 0.7 kcal/mol


reactant: C/C(CCl)=N\P
product: C/C(CCl)=[NH+]\[PH-]
barrier: 52.0 ± 0.4 kcal/mol
reaction energy: +13.1 ± 0.4 kcal/mol

reactant: C/C(CCl)=N\P
product: C=C(CCl)N=P.[H][H]
barrier: 57.6 ± 0.4 kcal/mol
reaction energy: +40.1 ± 0.4 kcal/mol

reactant: C/C(CCl)=N\P
product: C/C(=C\Cl)NP
barrier: 60.5 ± 0.4 kcal/mol
reaction energy: +0.7 ± 0.4 kcal/mol

reactant: C/C(CCl)=N\P
product: C=C(C)N=P.Cl
barrier: 63.7 ± 0.4 kcal/mol
reaction energy: +20.3 ± 0.4 kcal/mol

reactant: C/C(CCl)=N\P
product: CC(CCl)N=P
barrier: 65.7 ± 0.5 kcal/mol
reaction energy: +5.2 ± 0.4 kcal/mol


reactant: C=C(O)C(=C)C(=S)C#N
product: N#CC(=S)C1=C(O)CC1
barrier: 35.0 ± 0.7 kcal/mol
reaction energy: -7.8 ± 0.6 kcal/mol

reactant: C=C(O)C(=C)C(=S)C#N
product: C=C1OC(=N)C(=S)C1=C
barrier: 59.9 ± 0.7 kcal/mol
reaction energy: -8.0 ± 0.6 kcal/mol

reactant: C=C(O)C(=C)C(=S)C#N
product: C=C1C(=O)CC(=N)C1=S
barrier: 64.2 ± 0.7 kcal/mol
reaction energy: -15.7 ± 0.6 kcal/mol

reactant: C=C(O)C(=C)C(=S)C#N
product: C=C=C(O)CN=C=C=S
barrier: 72.2 ± 0.7 kcal/mol
reaction energy: +58.3 ± 2.1 kcal/mol